Computed reactions, easiest found (electronic energies, gas phase; machine-learned potential, ±0.6 kcal/mol)

product, barrier, reaction energy (kcal/mol)

Reactions of CC1=C[C@H]2[SiH2][C@@H](P)[C@@]12Br
CC1=C(Br)C([SiH2]C=P)C1	44.1	-3.0
CC1=C[C@@H]([SiH3])[C@@]1(Br)C=P	53.6	7.3